Computed reactions, easiest found (gas phase, electronic energies; products apart, ions in contact; machine-learned potential)

Start: C=CN(CC)C(=S)Cl
  CC[N+]1=CCC1([S-])Cl   Ea = 208 ± 2 kJ/mol, ΔE 129 ± 2 kJ/mol
  C=C.C=C/N=C(/S)Cl   Ea = 241 ± 2 kJ/mol, ΔE 128 ± 2 kJ/mol
  C/C=N/C(=S)Cl.C=C   Ea = 258 ± 2 kJ/mol, ΔE 110 ± 2 kJ/mol
  C=C/N=C(\Cl)SCC   Ea = 262 ± 2 kJ/mol, ΔE 6 ± 2 kJ/mol
  C=C.C=C/N=C(\S)Cl   Ea = 266 ± 2 kJ/mol, ΔE 137 ± 2 kJ/mol
  C/C=N\C(=S)Cl.C=C   Ea = 280 ± 2 kJ/mol, ΔE 114 ± 2 kJ/mol
  C=CCl.CCN=C=S   Ea = 283 ± 3 kJ/mol, ΔE 46 ± 2 kJ/mol
  [CH2-]/[N+](=C\CC)C(=S)Cl   Ea = 386 ± 3 kJ/mol, ΔE 207 ± 9 kJ/mol
  C=C[N-]CC.[S+]#CCl   Ea = 406 ± 9 kJ/mol, ΔE 341 ± 9 kJ/mol
  C=CS/C(Cl)=N/CC   Ea = 407 ± 9 kJ/mol, ΔE 25 ± 2 kJ/mol